Calculated relative energies of isomers, kJ/mol (gas phase, electronic energies; best shapes found; ±2 kJ/mol)

isomer,energy
C[C@H]1C(=O)[C@@H](C)[C@@]1(C)Cl,0
C=C(Cl)C(C)C(=O)CC,5
C=CC(C)(Cl)C(=O)CC,12
CCC(=O)[C@]1(C)C[C@@H]1Cl,37
C=C(Cl)/C(C)=C(/O)CC,45

---

isomer,energy
C=C=C/C=C(\C)N,0
C/C=C/C=C=CN,17
C#C/C=C/C(C)N,32
C=C=C[C@H]1C[C@@H]1N,66
C#CC[C@H]1N[C@@H]1C,81
C#C/C=[C-]/C(C)[NH3+],317

---

isomer,energy
C=C(C)C1=C(C)[C@@H](C)[C@H]1C,0
C=C1C(=C(C)C)[C@H](C)[C@@H]1C,6
C=CC(C)C(C)=C=C(C)C,52

---

isomer,energy
C=C(C)C(Cl)CN,0
C/C(=C/CN)CCl,8
CC1(CCl)CCN1,28
C[C@H](CCl)[C@H]1CN1,48